Lowest calculated barriers found (gas phase, electronic energies; machine-learned potential)

reaction, reaction energy, barrier (kcal/mol)
C/C=C(\CC)C(F)N(C)S >> CC[C@@H]1[C@@H](C)SN(C)[C@H]1F  -15.8 ± 0.7  52.6 ± 2.2